Computed reactions, easiest found (gas phase, no zero-point energy; products apart; closed-shell steps only; from a machine-learned potential, ±0.6 kcal/mol)

{"reactant": "CN[C@](O)(F)[C@@H](C)N", "reactions_kcal_mol": [{"product": "CNC(=O)C(C)N.F", "barrier": 16.1, "reaction_energy": -3.6, "type": "loss of hydrogen fluoride"}, {"product": "C/N=C(\\O)C(C)N.F", "barrier": 31.1, "reaction_energy": 14.1, "type": "loss of hydrogen fluoride"}, {"product": "CC(N)C(=O)F.CN", "barrier": 35.6, "reaction_energy": 11.3, "type": "loss of methylamine"}, {"product": "CN/C(O)=C(/C)N.F", "barrier": 38.3, "reaction_energy": 24.0, "type": "loss of hydrogen fluoride"}, {"product": "C/N=C(\\F)C(C)N.O", "barrier": 62.1, "reaction_energy": 15.8, "type": "loss of water"}, {"product": "CC(N)C(=N)O.CF", "barrier": 85.8, "reaction_energy": 17.1, "type": "loss of fluoromethane"}, {"product": "CN/C(F)=C(\\C)N.O", "barrier": 85.9, "reaction_energy": 23.5, "type": "loss of water"}]}
{"reactant": "C=CC(OC/C=C/c1cccs1)C(=O)O", "reactions_kcal_mol": [{"product": "C=CC(O/C=C\\C=C=C/C=C\\S)C(=O)O", "barrier": 95.4, "reaction_energy": 46.7}]}
{"reactant": "CCC(C)(N)CC(C)=O", "reactions_kcal_mol": [{"product": "CC[C@]1(C)C[C@@](C)(O)N1", "barrier": 50.2, "reaction_energy": 12.8}, {"product": "C=C(O)CC(C)(N)CC", "barrier": 69.5, "reaction_energy": 11.9, "type": "[1,3] hydrogen shift"}, {"product": "C=C(CC)CC(C)=O.N", "barrier": 70.0, "reaction_energy": 16.8, "type": "loss of ammonia"}, {"product": "C[C@]1(N)CC[C@@](C)(O)C1", "barrier": 80.4, "reaction_energy": -6.1}, {"product": "C.CCC1(C)CC(=O)N1", "barrier": 88.8, "reaction_energy": 8.6, "type": "loss of methane"}, {"product": "CC.CC(=N)CC(C)=O", "barrier": 100.6, "reaction_energy": 15.6, "type": "loss of ethane"}]}